Computed activation energies (electronic energies, gas phase; relative to separate molecules; closed-shell steps only)

Reactant: C[C@H](C=O)[C@@](C)(N)O
Product: C/C=C\O.CC(N)=O
Barrier: 32.8 ± 0.6 kcal/mol

Reactant: C[C@H](C=O)[C@@](C)(N)O
Product: C/C=C/O.CC(=N)O
Barrier: 41.0 ± 0.6 kcal/mol

Reactant: C[C@H](C=O)[C@@](C)(N)O
Product: C/C(N)=C(\C)C=O.O
Barrier: 50.9 ± 0.6 kcal/mol

Reactant: C[C@H](C=O)[C@@](C)(N)O
Product: C[C@@H]1[C@@H](O)O[C@]1(C)N
Barrier: 51.4 ± 0.6 kcal/mol

Reactant: C[C@H](C=O)[C@@](C)(N)O
Product: CC(=N)C(C)C=O.O
Barrier: 56.1 ± 0.6 kcal/mol

Reactant: C[C@H](C=O)[C@@](C)(N)O
Product: C/C(=C\O)C(C)(N)O
Barrier: 73.4 ± 0.6 kcal/mol


Reactant: C=C(N)O/C=C\Br
Product: C=C=N.O=CCBr
Barrier: 51.0 ± 0.5 kcal/mol

Reactant: C=C(N)O/C=C\Br
Product: Br.Nc1ccco1
Barrier: 54.7 ± 0.5 kcal/mol

Reactant: C=C(N)O/C=C\Br
Product: CC(=N)O/C=C\Br
Barrier: 60.0 ± 0.5 kcal/mol

Reactant: C=C(N)O/C=C\Br
Product: N=C1CC(CBr)O1
Barrier: 66.2 ± 0.5 kcal/mol


Reactant: CC1=[O+][BH-](CN)C1(O)S
Product: C/C(OBCN)=C(\O)S
Barrier: 12.1 ± 0.6 kcal/mol

Reactant: CC1=[O+][BH-](CN)C1(O)S
Product: CC12O[BH-](C[NH3+])C1(O)S2
Barrier: 33.2 ± 0.6 kcal/mol

Reactant: CC1=[O+][BH-](CN)C1(O)S
Product: C[C]O[BH-](C[NH3+])C(=O)S
Barrier: 35.6 ± 0.6 kcal/mol


Reactant: NC(=S)NC1CCC1
Product: N/C(S)=N\C1CCC1
Barrier: 38.0 ± 0.6 kcal/mol

Reactant: NC(=S)NC1CCC1
Product: N=C(S)NC1CCC1
Barrier: 39.1 ± 0.6 kcal/mol

Reactant: NC(=S)NC1CCC1
Product: [NH3+]/C([S-])=N/C1CCC1
Barrier: 46.5 ± 0.6 kcal/mol

Reactant: NC(=S)NC1CCC1
Product: N=C([S-])[NH2+]C1CCC1
Barrier: 46.7 ± 0.6 kcal/mol

Reactant: NC(=S)NC1CCC1
Product: C1=CCC1.N=C(N)S
Barrier: 62.4 ± 0.6 kcal/mol

Reactant: NC(=S)NC1CCC1
Product: CCC/C=N/C(N)=S
Barrier: 83.5 ± 0.6 kcal/mol

Reactant: NC(=S)NC1CCC1
Product: CCCC1N=C(N)S1
Barrier: 86.1 ± 0.6 kcal/mol


Reactant: C/C=N/N1CS1.O=C(O)CF
Product: C/C=N/N1SC1C(O)(O)CF
Barrier: 53.2 ± 0.8 kcal/mol


Reactant: CCC(C)(C)C#CN=O
Product: CC1(C)CCC1C#[N+][O-]
Barrier: 46.5 ± 0.6 kcal/mol

Reactant: CCC(C)(C)C#CN=O
Product: C=C.CC(C)=C=CN=O
Barrier: 51.6 ± 0.7 kcal/mol

Reactant: CCC(C)(C)C#CN=O
Product: CCC1(C)CC1=C=NO
Barrier: 62.5 ± 0.7 kcal/mol

Reactant: CCC(C)(C)C#CN=O
Product: CC1C(=C=NO)C1(C)C
Barrier: 63.1 ± 0.7 kcal/mol

Reactant: CCC(C)(C)C#CN=O
Product: CCC(C)(C)C(=O)C#N
Barrier: 63.9 ± 0.7 kcal/mol


Reactant: C=NC(=S)CC#N
Product: N#CCC1=NCS1
Barrier: 23.5 ± 0.5 kcal/mol

Reactant: C=NC(=S)CC#N
Product: C=C=NCN=C=S
Barrier: 34.4 ± 0.5 kcal/mol

Reactant: C=NC(=S)CC#N
Product: C=N/C(S)=C/C#N
Barrier: 58.4 ± 0.5 kcal/mol

Reactant: C=NC(=S)CC#N
Product: C=[NH+]/C([S-])=C\C#N
Barrier: 63.0 ± 0.5 kcal/mol

Reactant: C=NC(=S)CC#N
Product: C=NC(=S)C1C=N1
Barrier: 76.9 ± 2.1 kcal/mol


Reactant: NC(=S)Nc1ccccc1
Product: N/C(S)=N\c1ccccc1
Barrier: 35.5 ± 0.7 kcal/mol

Reactant: NC(=S)Nc1ccccc1
Product: N=C(S)Nc1ccccc1
Barrier: 40.8 ± 0.7 kcal/mol

Reactant: NC(=S)Nc1ccccc1
Product: [NH3+]/C([S-])=N/c1ccccc1
Barrier: 45.2 ± 0.7 kcal/mol

Reactant: NC(=S)Nc1ccccc1
Product: N=C([S-])[NH2+]c1ccccc1
Barrier: 49.9 ± 0.7 kcal/mol

Reactant: NC(=S)Nc1ccccc1
Product: N=C([S-])/[NH+]=C1/C=CC=CC1
Barrier: 52.6 ± 0.7 kcal/mol

Reactant: NC(=S)Nc1ccccc1
Product: NC(=S)/N=C1\C=CC=CC1
Barrier: 78.8 ± 0.7 kcal/mol


Reactant: CC(=N)OC=N
Product: C#N.CC(N)=O
Barrier: 21.4 ± 0.4 kcal/mol

Reactant: CC(=N)OC=N
Product: CC#N.NC=O
Barrier: 35.6 ± 0.5 kcal/mol

Reactant: CC(=N)OC=N
Product: C=C=N.NC=O
Barrier: 60.1 ± 0.4 kcal/mol

Reactant: CC(=N)OC=N
Product: C=C=N.N=CO
Barrier: 66.1 ± 0.4 kcal/mol


Reactant: CC1=CCC1Cl.FOC1CC=N1
Product: CC1=C(Cl)C[C@H]1[C@H]1C[C@@H](OF)N1
Barrier: 29.7 ± 0.8 kcal/mol


Reactant: CC(=O)NNC(=S)Nc1ccc(C(F)(F)F)cc1
Product: CC(=O)N/N=C(\[S-])[NH2+]c1ccc(C(F)(F)F)cc1
Barrier: 45.7 ± 1.3 kcal/mol

Reactant: CC(=O)NNC(=S)Nc1ccc(C(F)(F)F)cc1
Product: C.O=C=NNC(=S)Nc1ccc(C(F)(F)F)cc1
Barrier: 91.4 ± 1.3 kcal/mol


Reactant: O=C(O)CC1C=CC=CC=C1
Product: O=C(O)CC1=CC=CCC=C1
Barrier: 38.9 ± 0.6 kcal/mol

Reactant: O=C(O)CC1C=CC=CC=C1
Product: O[C@]12C[C@H]3C=C[C@H](C=C[C@H]31)O2
Barrier: 60.7 ± 0.5 kcal/mol

Reactant: O=C(O)CC1C=CC=CC=C1
Product: O=C1C[C@H]2C=CC=CC[C@H]2O1
Barrier: 61.3 ± 0.5 kcal/mol

Reactant: O=C(O)CC1C=CC=CC=C1
Product: O[C@]12C[C@@H]3C=C[C@H]1C=C[C@@H]3O2
Barrier: 65.7 ± 0.5 kcal/mol

Reactant: O=C(O)CC1C=CC=CC=C1
Product: OC1=C[C@H]2C=CC[C@H](C=C2)O1
Barrier: 66.2 ± 0.6 kcal/mol

Reactant: O=C(O)CC1C=CC=CC=C1
Product: CC1C=CC=CC=C1.O=C=O
Barrier: 78.5 ± 0.5 kcal/mol

Reactant: O=C(O)CC1C=CC=CC=C1
Product: OC1=C[C@H]2C=CC=CC[C@H]2O1
Barrier: 80.4 ± 0.4 kcal/mol